Reactions found by calculation (gas phase, electronic energies; relative to separate molecules; products apart, ions in contact)

reactant: BrCC([NH2:3])=[S:4].O=C[C:1]1=[CH:2]CS1
product: O=C[C@H:1]1SC[C@@H:2]1[S:4]C(CBr)=[NH:3]
bonds: broken N3–H5; formed C1–H5, C2–S4
reaction energy: -12 ± 1 kcal/mol
barrier: 22 ± 1 kcal/mol

reactant: C1=C([CH:2]=[O:1])SC1.NC(=[S:3])[CH2:4]Br
product: N/C([S:3][CH:2](C1=CCS1)[OH:1])=[CH:4]\Br
bonds: broken C4–H5; formed O1–H5, C2–S3
reaction energy: 1 ± 1 kcal/mol
barrier: 22 ± 1 kcal/mol


reactant: CN[SiH2:1]CF.FC1=[C:3](S)C1=[O:2]
product: CN[Si@H:1](CF)[O:2]C1=C(F)[C@H:3]1S
bonds: broken Si1–H4; formed Si1–O2, H4–C3
reaction energy: -33 ± 1 kcal/mol
barrier: 34 ± 1 kcal/mol

reactant: CN[SiH2:1]CF.FC1=[C:3](S)C1=[O:2]
product: CN[Si@@H:1](CF)[O:2]C1=C(F)[C@H:3]1S
bonds: broken Si1–H4; formed Si1–O2, H4–C3
reaction energy: -33 ± 1 kcal/mol
barrier: 36 ± 1 kcal/mol

reactant: FC[SiH2][NH:2][CH3:1].F[C:4]1=C(S)C1=[O:3]
product: FC[SiH2][N:2]=[CH2:1].F[CH:4]1C(S)=C1[OH:3]
bonds: broken C1–H5, N2–H6; formed H5–C4, H6–O3
reaction energy: 13 ± 1 kcal/mol
barrier: 38 ± 1 kcal/mol

reactant: FC1=[C:3](S)C1=[O:2].FC[SiH2]N[CH3:1]
product: FC[SiH2]N[CH2:1][C:3]1(S)C(F)=C1[OH:2]
bonds: broken C1–H4; formed C1–C3, H4–O2
reaction energy: 0 ± 1 kcal/mol
barrier: 75 ± 1 kcal/mol


reactant: C=C[C:1]#C[CH2:2][NH:3][CH3:4]
product: C=C[CH:1]=C=[CH2:2].[NH:3]=[CH2:4]
bonds: broken C2–N3, C4–H5; formed C1–H5
reaction energy: 15 ± 1 kcal/mol
barrier: 49 ± 1 kcal/mol

reactant: C[NH:2]CC#CC=[CH2:1]
product: C[NH+:2]1C[C-]=C=C[CH2:1]1
bonds: formed C1–N2
reaction energy: 65 ± 1 kcal/mol
barrier: 66 ± 1 kcal/mol

reactant: CN[CH2:2]C#CC=[CH2:1]
product: CN[CH:2]=C=C=C[CH3:1]
bonds: broken C2–H3; formed C1–H3
reaction energy: 1 ± 1 kcal/mol
barrier: 66 ± 1 kcal/mol

reactant: C[NH:3]C[C:2]#CC=[CH2:1]
product: C[N:3]1C[C:2]1=C=C[CH3:1]
bonds: broken N3–H4; formed C1–H4, C2–N3
reaction energy: 19 ± 1 kcal/mol
barrier: 72 ± 1 kcal/mol

reactant: C=CC#[C:1][CH2:2][NH:3]C
product: C=CC#[CH:1].C[N:3]=[CH2:2]
bonds: broken C1–C2, N3–H4; formed C1–H4
reaction energy: 22 ± 1 kcal/mol
barrier: 73 ± 1 kcal/mol

reactant: C=C[C:1]#[C:2]C[NH:3]C
product: C=C/[CH:1]=[C:2]1\C[N:3]1C
bonds: broken N3–H4; formed C1–H4, C2–N3
reaction energy: 4 ± 1 kcal/mol
barrier: 91 ± 2 kcal/mol


reactant: OB(O)C/[O+]=[CH:1]/[C:2]#[N:3]
product: OB(O)C/[O+]=[CH:1]/[N+:3]#[C-:2]
bonds: broken C1–C2; formed C1–N3
reaction energy: 12 ± 1 kcal/mol
barrier: 52 ± 1 kcal/mol

reactant: N#C/[CH:1]=[O+]/CB(O)[OH:2]
product: N#C[C:1]1=[O+:2]B(O)CO1.[H:3][H:4]
bonds: broken C1–H3, O2–H4; formed C1–O2, H3–H4
reaction energy: 14 ± 1 kcal/mol
barrier: 75 ± 1 kcal/mol

reactant: N#C/[CH:2]=[O+:1]/CB(O)[OH:3]
product: N#C[C-:2]1[OH+:1]CB(O)[OH+:3]1
bonds: broken C2–H4; formed O1–H4, C2–O3
reaction energy: 69 ± 1 kcal/mol
barrier: 95 ± 1 kcal/mol


reactant: CN[C@@H:3]([C@:2](C)(CS)C(O)=[CH2:1])[NH2:4]
product: C/[C:2](CS)=C(\O)[CH3:1].CN[CH:3]=[NH:4]
bonds: broken C2–C3, N4–H5; formed C1–H5
reaction energy: 7 ± 1 kcal/mol
barrier: 51 ± 1 kcal/mol

reactant: C=C(O)[C@@](C)(CS)[C@@H:1]([NH2:2])[NH:3]C
product: C=C(O)C(C)(CS)/[CH:1]=[N:3]/C.[NH3:2]
bonds: broken C1–N2, N3–H4; formed N2–H4
reaction energy: 9 ± 1 kcal/mol
barrier: 59 ± 1 kcal/mol

reactant: CN[C@@H]([C@](C)(CS)[C:2](O)=[CH2:1])[NH2:3]
product: CN[C@H]1[C@](C)(CS)[C@:2](O)([CH3:1])[NH:3]1
bonds: broken N3–H4; formed C1–H4, C2–N3
reaction energy: 2 ± 1 kcal/mol
barrier: 68 ± 2 kcal/mol

reactant: C[C@](CS)([C@@H](N)[NH:3]C)[C:2](O)=[CH2:1]
product: C[C@]1(CS)[C@@H](N)[N:3](C)[CH2:1][C@H:2]1O
bonds: broken N3–H4; formed C1–N3, C2–H4
reaction energy: -11 ± 1 kcal/mol
barrier: 106 ± 1 kcal/mol


reactant: C=C(OC)[N:1](C#[C:2]C)[CH:3]=[NH:4]
product: C=C(OC)[N:1]=C=[CH:2]C.[CH:3]#[N:4]
bonds: broken N1–C3, N4–H5; formed C2–H5
reaction energy: 2 ± 1 kcal/mol
barrier: 43 ± 1 kcal/mol

reactant: CC#C[N:3](C=[NH:4])[C:2](OC)=[CH2:1]
product: CC#C/[N:3]=C/[NH2:4].CO[C:2]#[CH:1]
bonds: broken C1–H5, C2–N3; formed N4–H5
reaction energy: 43 ± 1 kcal/mol
barrier: 63 ± 1 kcal/mol

reactant: C=C(O[CH3:1])N(C#[C:2]C)C=N
product: C=C1O[CH2:1][CH:2](C)[C]N1C=N
bonds: broken C1–H3; formed C1–C2, C2–H3
reaction energy: 4 ± 1 kcal/mol
barrier: 66 ± 2 kcal/mol

reactant: COC(=[CH2:1])[N:2]([C:3]#[C:4]C)[CH:5]=N
product: COC1=[N:2][C:3]([CH:5]=N)=[C:4](C)[CH2:1]1
bonds: broken N2–C5; formed C1–C4, C3–C5
reaction energy: -49 ± 1 kcal/mol
barrier: 71 ± 1 kcal/mol

reactant: CO[C:2](=[CH2:1])[N:3](C#[C:4]C)C=N
product: CO[C:2]#[CH:1].C[CH:4]=C=[N:3]C=N
bonds: broken C1–H5, C2–N3; formed C4–H5
reaction energy: 41 ± 1 kcal/mol
barrier: 77 ± 1 kcal/mol


reactant: CC1=[CH:3]NN1[OH:4].N#CC(C#[CH:1])=[CH2:2]
product: CC1=[N+]([O-:4])N[CH:3]1[CH2:2]C(=C=[CH2:1])C#N
bonds: broken O4–H5; formed C1–H5, C2–C3
reaction energy: -38 ± 1 kcal/mol
barrier: 14 ± 1 kcal/mol

reactant: C[C:3]1=[CH:4]NN1O.N#CC(C#[CH:1])=[CH2:2]
product: C[C@@:3]12N(O)N[C@@H:4]1[CH:1]=C=C(C#N)[CH2:2]2
bonds: formed C1–C4, C2–C3
reaction energy: -31 ± 1 kcal/mol
barrier: 26 ± 1 kcal/mol

reactant: CC1=CNN1[OH:3].N#CC(C#[CH:1])=[CH2:2]
product: CC1=CNN1[O:3][CH2:2]C(=C=[CH2:1])C#N
bonds: broken O3–H4; formed C1–H4, C2–O3
reaction energy: -20 ± 1 kcal/mol
barrier: 45 ± 1 kcal/mol


reactant: C=C(C1=CC1)[SH+:1][c-:2]1cnnc1F
product: C=C(C1=CC1)[S:1][CH:2]1C=NN=C1F
bonds: broken S1–H3; formed H3–C2
reaction energy: -29 ± 1 kcal/mol
barrier: 31 ± 1 kcal/mol